Calculated barriers for different R in [R]C(Br)CO (loss of water) (gas phase, no zero-point energy; products apart; closed-shell steps only; lowest routes found; machine-learned potential, ±0.5 kcal/mol)

R = ethynyl: C#CC(Br)CO → C#CC(=C)Br.O

| R | barrier (kcal/mol) | reaction energy (kcal/mol) |
|---|---|---|
| methylsulfonyl | 60 | 16 |
| methoxycarbonyl | 62 | 15 |
| carboxy | 64 | 15 |
| cyano | 65 | 13 |
| silyl | 66 | 12 |
| trimethylsilyl | 67 | 12 |
| dimethylphosphino | 68 | 12 |
| trifluoromethyl | 68 | 15 |
| ethynyl | 69 | 13 |
| dihydroxyboryl | 69 | 13 |
| 4-pyridyl | 70 | 13 |
| difluoromethyl | 70 | 16 |
| propynyl | 70 | 12 |
| methylthio | 71 | 14 |
| chloromethyl | 72 | 15 |
| fluoromethyl | 72 | 15 |
| 2-furyl | 72 | 11 |
| cyanomethyl | 72 | 15 |
| 2-thienyl | 72 | 12 |
| mercapto | 72 | 15 |
| oxiranyl | 72 | 14 |
| hydroxymethyl | 72 | 15 |
| isopropenyl | 72 | 12 |
| carboxymethyl | 73 | 16 |
| H | 73 | 15 |
| tert-butyl | 74 | 13 |
| methoxymethyl | 74 | 15 |
| 4-methoxyphenyl | 74 | 13 |
| aminomethyl | 74 | 14 |
| isopropyl | 74 | 13 |
| bromo | 74 | 16 |
| trifluoromethoxy | 74 | 18 |
| 4-methylphenyl | 74 | 13 |
| chloro | 75 | 16 |
| ethyl | 75 | 14 |
| 2-hydroxyethyl | 75 | 15 |
| 4-aminophenyl | 75 | 13 |
| 2-oxopropyl | 75 | 16 |
| methyl | 75 | 14 |
| cyclopropyl | 76 | 14 |
| propargyl | 76 | 15 |
| amino | 78 | 17 |
| acetoxy | 78 | 18 |
| methoxy | 79 | 16 |
| fluoro | 80 | 16 |
| hydroxy | 81 | 16 |